Lowest calculated barriers found (electronic energies, gas phase; products apart; closed-shell steps only; ±0.5 kcal/mol)

Reactant: COP1CCOC1
Product: C=CP(CO)OC
Barrier: 70.4 kcal/mol
Reaction energy: +12.1 kcal/mol

Reactant: COP1CCOC1
Product: OCP1CCCO1
Barrier: 93.8 kcal/mol
Reaction energy: -9.2 kcal/mol

Reactant: S=C1C2=CC12Br
Product: S=C=C1C=C1Br
Barrier: 20.5 kcal/mol
Reaction energy: -7.5 kcal/mol

Reactant: S=C1C2=CC12Br
Product: BrSC1=C2C=C21
Barrier: 45.9 kcal/mol
Reaction energy: +26.5 kcal/mol

Reactant: S=C1C2=CC12Br
Product: BrC1=CC12[C]S2
Barrier: 49.7 kcal/mol
Reaction energy: +27.6 kcal/mol

Reactant: C[C@@H]1[C@@H](C(N)(N)O)[C@]1(F)Cl
Product: C[C@@H]1[C@@H](C(=N)N)[C@]1(F)Cl.O
Barrier: 44.9 kcal/mol
Reaction energy: +7.0 kcal/mol

Reactant: C[C@@H]1[C@@H](C(N)(N)O)[C@]1(F)Cl
Product: C[C@@H]1[C@@H](C(=N)O)[C@]1(F)Cl.N
Barrier: 53.8 kcal/mol
Reaction energy: +8.5 kcal/mol

Reactant: C[C@@H]1[C@@H](C(N)(N)O)[C@]1(F)Cl
Product: C[C@@H]1C[C@]1(F)Cl.NC(N)=O
Barrier: 58.2 kcal/mol
Reaction energy: -8.0 kcal/mol